Computed reactions and barriers (gas phase, electronic energies; products apart; from a machine-learned potential, ±0.6 kcal/mol)

CNOC(N)/[N:1]=C/[OH:2] → CNOC(N)[NH:1]C=[O:2] ([1,3] hydrogen shift): broken O2-H3; formed N1-H3; barrier 38 kcal/mol   ΔE = -10 kcal/mol

C[NH:1][O:2][CH:3](N)/N=[CH:4]/O → C[N:1]=[O:2].N/[CH:3]=N/[CH2:4]O (fragmentation): broken N1-H5, O2-C3; formed C4-H5; barrier 47 kcal/mol   ΔE = 28 kcal/mol

CN[O:1][CH:2](/N=C/O)[NH2:3] → CN[OH:1].O/C=N/[CH:2]=[NH:3] (fragmentation): broken O1-C2, N3-H4; formed O1-H4; barrier 51 kcal/mol   ΔE = 17 kcal/mol

NC(/N=C/O)[O:3][NH:2][CH3:1] → NC(/N=C/O)[OH:3].[CH2:1]=[NH:2] (fragmentation): broken C1-H4, N2-O3; formed O3-H4; barrier 60 kcal/mol   ΔE = -17 kcal/mol